Computed activation energies (gas phase, no zero-point energy; closed-shell steps only; ±4 kJ/mol)

**COC[C@@H]1CC[C@H](S(C)(=O)=O)CC1**
- C=S(=O)(O)C1CCC(COC)CC1: barrier 286 kJ/mol